Isomers, calculated energies in kcal/mol (electronic energies, gas phase; best shapes found; ±0.6 kcal/mol)

CC1N=CNC(=O)N1  0.0
CC(N=C=O)NC=N  16.9
CC(N=C=O)/N=C/N  17.3

C=CC(=O)C(F)SC(C)=O  0.0
CC(=O)SC1OCC=C1F  3.7
CC(=O)SC(F)C1=CCO1  26.4
C=C(O)SC(F)C1=CCO1  45.4

C=C(Br)C[C@H](C)[C@H](Cl)Br  0.0
C[C@H]1C[C@@](C)(Br)[C@@]1(Cl)Br  1.4
C=CC[C@@](C)(Br)[C@@H](Cl)Br  2.4

BOC/C(C=C)=C\C  0.0
BO/C=C\[C@H]1C[C@H]1C  6.5
BOCC1=CCC1C  8.7

CCC1(N)CNOC1=S  0.0
NC1(CNO)CCC1=S  23.3
N/C(=C\NO)CCC=S  24.0

CC1(O)C=NC([SiH3])=C(N)C1  0.0
CC1(O)C=C(N)C([SiH3])=NC1  3.2
C/N=C([SiH3])\C(N)=C/C(C)=O  9.7
CN1CC(O)=CC(N)=C1[SiH3]  10.5
C=N/C([SiH3])=C(N)\C=C(\C)O  10.9
CC1(O)C=[NH+][C-]([SiH3])C(N)=C1  14.1
C[C@]1(O)C=N[C@@]2([SiH3])[C@H](N)[C@H]21  16.2
C[C@]12CNC([SiH3])=C(N)[C@H]1O2  18.6
C=N/C([SiH3])=C(N)\C=C(/C)O  19.0

C/C(N)=C(\C)C(=O)S  0.0
CC(=N)C(C)C(=O)S  8.1
CC(=N)/C(C)=C(\O)S  11.1

CC1=C(O)C(O)N=CC1  0.0
C[C@]1(C=O)C[C@H]1NC=O  1.7
C[C@]12C[C@H]1N[C@@H](O)C2=O  8.4
C[C@]1(C(=O)C=O)C[C@H]1N  16.7
C[C@]12C[C@H]1N[C@H]1O[C@]12O  29.1

C=CC(F)(Cl)CN  0.0
C[C@H]1N[C@H](Cl)[C@@H]1F  6.1
C[C@H]1NC[C@]1(F)Cl  8.0

NC1=CCOCC1=S  0.0
C=C1SCOC=C1N  6.6
NC1=CC12COCS2  39.7
NC1=C2COCSC12  44.0
N=C1C=C1COCS  56.2